Computed reactions, easiest found (gas phase, electronic energies; reactants and products apart; closed-shell steps only; machine-learned potential)

NC(=O)[C@@H]1CC[C@H]1CF
* N=C(O)[C@@H]1CC[C@H]1CF, reaction energy +51 ± 3 kJ/mol, barrier 200 ± 3 kJ/mol
* C=C1CCC1C(N)=O.F, reaction energy +64 ± 3 kJ/mol, barrier 270 ± 3 kJ/mol
* N/C(O)=C\CC/C=C/F, reaction energy +101 ± 3 kJ/mol, barrier 297 ± 3 kJ/mol
* N/C(O)=C1\CCC1CF, reaction energy +113 ± 3 kJ/mol, barrier 297 ± 3 kJ/mol
* N.O=C=C1CCC1CF, reaction energy +184 ± 3 kJ/mol, barrier 331 ± 3 kJ/mol
* FCC1CCC1.N=C=O, reaction energy +84 ± 3 kJ/mol, barrier 370 ± 3 kJ/mol
* C=CC(CCF)C(N)=O, reaction energy -1 ± 3 kJ/mol, barrier 399 ± 3 kJ/mol

* * *

C=C(C#N)C(S)(CC)CC
* CCC1(CC)SC1(C)C#N, reaction energy -27 ± 3 kJ/mol, barrier 244 ± 9 kJ/mol
* C/C=C(\S)CC.C=C=C=N, reaction energy +255 ± 3 kJ/mol, barrier 330 ± 3 kJ/mol
* C=C(C#N)C(=S)CC.CC, reaction energy +73 ± 3 kJ/mol, barrier 342 ± 3 kJ/mol
* C=C1[C]N[C@@H](C)[C@]1(S)CC, reaction energy +141 ± 3 kJ/mol, barrier 373 ± 3 kJ/mol
* CC[C@@]1(S)CCC[C@H]1C#N, reaction energy -71 ± 3 kJ/mol, barrier 416 ± 3 kJ/mol

* * *

CC1(Br)C=C1N.N=N/C(Cl)=C/N
* C[C@@]1(Br)[C@H]2NN=C(C=N)[C@]21N.Cl, reaction energy -165 ± 4 kJ/mol, barrier 131 ± 4 kJ/mol